Computed reactions and their energies (gas phase, electronic energies; products apart; closed-shell steps only; ±0.6 kcal/mol)

Reactions of CC[C@H]1CN[C@]12C=CC2

| product | reaction energy (kcal/mol) | kind |
|---|---|---|
| C=C/C=C1\NCC1CC | -15.0 | ring opening |
| C/C=C/CNC1=CCC1 | -8.9 |  |
| CCC(CN)C1=CC=C1 | +26.3 |  |
| C/C=C\C1=NCC1CC | -18.1 |  |

Reactions of NCC1=C(N)N(Br)S1

| product | reaction energy (kcal/mol) | kind |
|---|---|---|
| NCC(=S)/C(N)=N/Br | -32.2 | ring opening |

Reactions of CC1=COC2[BH2-][NH+]12

| product | reaction energy (kcal/mol) | kind |
|---|---|---|
| CC1=C[O+]=C[BH2-]N1 | +0.1 | ring opening |
| CC1(C=O)[BH-]2C[NH+]21 | -0.8 |  |
| C/C=C/OC1BN1 | +4.0 |  |

Reactions of CC1N=C1[C]O

| product | reaction energy (kcal/mol) | kind |
|---|---|---|
| CCC#N.[C-]#[O+] | -97.9 | loss of carbon monoxide |

Reactions of CC[C@H](F)[C@@](C)(N)F

| product | reaction energy (kcal/mol) | kind |
|---|---|---|
| CCC(F)C(C)=N.F | +15.9 | loss of hydrogen fluoride |
| C=C(N)C(F)CC.F | +19.0 | loss of hydrogen fluoride |
| C/C=C/C(C)(N)F.F | +18.1 | loss of hydrogen fluoride |
| C=C(F)C(F)CC.N | +27.2 | loss of ammonia |
| CC[C-](F)C(C)([NH3+])F | +77.8 | [1,3] hydrogen shift |
| CC(=N)F.CCCF | +19.6 |  |

Reactions of C[C@H]1C[C@H]2C[C@H](O)[C@]1(C)O2

| product | reaction energy (kcal/mol) | kind |
|---|---|---|
| C=C1[C@@H](C)C[C@H](O)C[C@@H]1O | +8.2 |  |
| C[C@H]1CC=C[C@H](O)[C@]1(C)O | +3.8 |  |
| C[C@H]1C[C@@H](C)O[C@@]1(C)C=O | +4.7 |  |
| C=C1O[C@H](C[CH-][OH2+])C[C@@H]1C | +89.2 |  |
| C=C1O[C@@H](CCC)C[C@@H]1O | +13.2 |  |
| CCCC1CC(O)=C(C)O1 | +14.0 |  |